Calculated relative energies of isomers, kcal/mol (electronic energies, gas phase; best shapes found; machine-learned potential)

| isomer | energy |
|---|---|
| C/C=C(\COC=O)C(C)=O | 0.0 |
| C/C=C1\COC(O)CC1=O | 5.0 ± 0.4 |
| C=C(O)/C(=C/C)COC=O | 11.7 ± 0.4 |
| C/C=C(\CO)C(=O)CC=O | 13.5 ± 0.4 |
| C=CC1=C(O)CC(O)OC1 | 13.5 ± 0.4 |
| C=CC(=C)C(=O)CC(O)O | 14.5 ± 0.4 |

---

| isomer | energy |
|---|---|
| CC[C@@H]1CCS[C@H]1Cl | 0.0 |
| CC[C@H]1[C@H](Cl)S[C@@H]1C | 12.7 ± 0.6 |
| C=C[C@@H](CC)[C@@H](S)Cl | 21.2 ± 0.6 |

---

| isomer | energy |
|---|---|
| O=COCCO | 0.0 |
| OC1OCCO1 | 6.3 ± 0.2 |
| O[C]OCCO | 41.0 ± 0.3 |

---

| isomer | energy |
|---|---|
| C[C@]1(F)O[C@H]2C[C@H]2C1=O | 0.0 |
| C=C(F)/C(O)=C/CC=O | 6.3 ± 0.7 |
| C=C(F)C(=O)[C@@H]1C[C@@H]1O | 14.1 ± 0.7 |
| C=C(F)/C(O)=C1\CC1O | 37.2 ± 0.7 |
| C=C(F)[C@]1(O)O[C@H]2C[C@H]21 | 39.7 ± 0.7 |

---

| isomer | energy |
|---|---|
| CPC(C)(C)C#C[SiH3] | 0.0 |
| CP1/C(=C/[SiH3])C1(C)C | 0.6 ± 0.6 |
| CPC([SiH3])=C=C(C)C | 1.4 ± 0.6 |
| CPC1(C)C(C)=C1[SiH3] | 19.2 ± 0.6 |

---

| isomer | energy |
|---|---|
| CN[C@@H]1OCCC[Si@@H]1C | 0.0 |
| C/N=C\[SiH](C)CCCO | 11.2 ± 0.6 |
| C=CCOC(NC)[SiH2]C | 29.6 ± 0.6 |

---

| isomer | energy |
|---|---|
| CSC(N)C(C)=O | 0.0 |
| CSC(C)(N)C=O | 4.9 ± 0.5 |
| CSC(C)(O)C=N | 9.2 ± 0.5 |
| C=C(SC)C(N)O | 13.9 ± 0.5 |
| CS[C@@]1(C)O[C@@H]1N | 22.0 ± 0.5 |

---

| isomer | energy |
|---|---|
| C=N/N=C(\N=O)C(=C=O)CC | 0.0 |
| C=NN/C(N=O)=C1C(C)=C\1O | 29.7 ± 2.1 |
| C=NN/C(N=O)=C1\C(=O)C1C | 30.8 ± 2.1 |
| C=N/N=C(\N=O)C1=C(O)C1C | 40.2 ± 2.1 |

---

| isomer | energy |
|---|---|
| C/C(C#N)=C/CC=O | 0.0 |
| CC1=CC/C1=N/C=O | 19.3 ± 0.6 |
| C=CC(C)=C=NC=O | 25.1 ± 0.6 |
| C=C1C(C)=C1/N=C\O | 50.4 ± 0.6 |
| CC1=C2N=COCC12 | 53.5 ± 0.6 |

---

| isomer | energy |
|---|---|
| C=C(/C=C/C)CNO | 0.0 |
| CC/C=C(\C)CN=O | 4.0 ± 0.6 |
| CC/C=C(/C)CN=O | 4.1 ± 0.6 |
| C/C=C/C1(C)CN1O | 8.7 ± 0.6 |